Computed activation energies (gas phase, no zero-point energy; relative to separate molecules; closed-shell steps only; from a machine-learned potential)

{"reactant": "O=C=C1CCS/C1=C/F", "reactions_kcal_mol": [{"product": "O=C1[C@]23CCS[C@@]12[C@@H]3F", "barrier": 76.6, "error": 0.6}, {"product": "[O+]#CC(=C=CF)CC[S-]", "barrier": 79.6, "error": 2.2, "type": "ring opening"}, {"product": "[O-]/C=C1/CC=[S+]/C1=C/F", "barrier": 84.5, "error": 2.1, "type": "[1,4] hydrogen shift"}]}
{"reactant": "CN1CN=NSC1", "reactions_kcal_mol": [{"product": "C=[N+](C)C[S-].N#N", "barrier": 13.0, "error": 0.6, "type": "retro-[4+2] cycloaddition"}, {"product": "CN1C=NN=[SH]C1", "barrier": 47.3, "error": 0.5, "type": "[1,4] hydrogen shift"}]}
{"reactant": "C1=COCO1.CN1PC1=C=S", "reactions_kcal_mol": [{"product": "CN1P=C1C(=S)C1COCO1", "barrier": 24.4, "error": 0.9, "type": "addition"}, {"product": "CN1C(=C=S)P1C1COCO1", "barrier": 32.8, "error": 0.8, "type": "addition"}]}